Isomers, calculated energies in eV (gas phase, electronic energies; best shapes found; from a machine-learned potential, ±0.016 eV)

| isomer | energy |
|---|---|
| O=c1cc(S)cco1 | 0.00 |
| O=C1CC(=S)C=CO1 | 0.23 |
| Oc1cc(=S)cco1 | 0.41 |
| O=C=CC(=S)CC=O | 1.08 |

| isomer | energy |
|---|---|
| C#CC1(C)CCC(=O)O1 | 0.00 |
| C#CC(=C)CCC(=O)O | 0.26 |
| C#CC(=O)CCC(C)=O | 0.62 |
| CC1=C=COC(=O)CC1 | 0.71 |
| C#CC1(C)CC=C(O)O1 | 1.08 |
| CC12C=COC(=CC1)O2 | 1.79 |